Computed activation energies (gas phase, electronic energies; relative to separate molecules; closed-shell steps only; ±0.8 kcal/mol)

{
  "reactant": "C/N=N/C.OC#CC1CC1",
  "reactions_kcal_mol": [
    {
      "product": "CNN(C)C(=C=O)C1CC1",
      "barrier": 6.9,
      "type": "addition"
    },
    {
      "product": "C=NN(C)/C(=C/O)C1CC1",
      "barrier": 39.1,
      "type": "addition"
    }
  ]
}

{
  "reactant": "C=CC1CSP1.NC(O)SNO",
  "reactions_kcal_mol": [
    {
      "product": "C[C@H](ONS[C@@H](N)O)[C@@H]1CSP1",
      "barrier": 44.4,
      "type": "addition"
    },
    {
      "product": "N[C@H](O)SN(O)CC[C@@H]1CSP1",
      "barrier": 52.8,
      "type": "addition"
    },
    {
      "product": "N[C@H](O)SNOCC[C@H]1CSP1",
      "barrier": 52.9,
      "type": "addition"
    },
    {
      "product": "C=CCCSPONSC(N)O",
      "barrier": 57.1
    },
    {
      "product": "ONS[C@H](O)NCC[C@H]1CSP1",
      "barrier": 57.2,
      "type": "addition"
    },
    {
      "product": "ONS[C@H](O)NCC[C@@H]1CSP1",
      "barrier": 58.6,
      "type": "addition"
    },
    {
      "product": "C=CCCSPOC(N)SNO",
      "barrier": 58.8
    }
  ]
}